Computed reactions and their energies (gas phase, no zero-point energy; reactants and products apart; from a machine-learned potential, ±0.7 kcal/mol)

From C[C@H]1C[C@@]1(C)C(=O)C(=O)F
  C[C@H]1C[C@@]1(C)C(=O)F.[C-]#[O+]   reaction energy -5 kcal/mol  (loss of carbon monoxide)
  CC1=C(C(=O)F)OCCC1   reaction energy -12 kcal/mol

From CB(C)C#N.S=C=C=C=CS
  C[B-]1(C)C#[N+]C(=S)C#CC1S   reaction energy 19 kcal/mol  ([4+3] cycloaddition)